Loss of hydrogen, calculated reaction energy and barrier (gas phase, electronic energies; products apart, ions in contact; closed-shell steps only; from a machine-learned potential)

(reaction energy, barrier; eV)
- CC(C)(C)/C=N/N → CC(C)(C)C#[N+][NH-].[H][H]: 2.40 ± 0.02, 3.16 ± 0.02
- CBCC(S)CC → CCC1CB(C)S1.[H][H]: -0.05 ± 0.02, 1.07 ± 0.02
- BOC(CC)(CO)C(=N)O → CCC1(CO)OBOC1=N.[H][H]: -1.09 ± 0.03, 1.44 ± 0.03
- [BH3-][NH2+]CC=O → BNCC=O.[H][H]: 0.09 ± 0.02, 1.80 ± 0.02
- C[NH+]1[BH2-]C1N → CN1BC1N.[H][H]: 1.33 ± 0.02, 2.33 ± 0.02
- N/C=N\N → N=CN=N.[H][H]: 1.90 ± 0.01, 3.43 ± 0.01
- C/C=N\N → C=CN=N.[H][H]: 1.75 ± 0.01, 3.00 ± 0.01
- [NH2+]=C1C=CC(=CCO)C=C1 → [H][H].[NH2+]=C1C=CC(=CC=O)C=C1: 1.49 ± 0.03, 4.48 ± 0.03
- N/N=C\S → N=NC=S.[H][H]: 1.94 ± 0.01, 2.83 ± 0.01
- C[Si@H](ON)[C@@](C)(F)Cl → C[C@](F)(Cl)[Si@@]1(C)NO1.[H][H]: 1.38 ± 0.02, 3.24 ± 0.02